Substituent effects on [R]C=CC#N with hydrazine (addition), computed (gas phase, electronic energies; relative to separate molecules; closed-shell steps only; lowest routes found; from a machine-learned potential, ±0.6 kcal/mol)

R = difluoromethyl: N#C/C=C\C(F)F.NN → N#CCC(NN)C(F)F

| R | barrier (kcal/mol) | reaction energy (kcal/mol) |
|---|---|---|
| difluoromethyl | 34.4 | -24.4 |
| H | 37.1 | -22.2 |
| fluoromethyl | 38.0 | -21.6 |
| chloro | 39.9 | -27.9 |
| 2-furyl | 40.6 | -16.0 |
| cyclopropyl | 43.1 | -19.8 |